Calculated relative energies of isomers, kcal/mol (electronic energies, gas phase; best shapes found; machine-learned potential, ±0.6 kcal/mol)

isomer,energy
CS/N=C/[C@@H](C)[C@H](C)O,0.0
CCC(CC=O)NSC,0.6
CCC(O)C/C=N/SC,1.8
CSN[C@@H]1C[C@H](O)[C@@H]1C,12.3